Loss of carbon monoxide: 6 computed examples (electronic energies, gas phase; products apart; closed-shell steps only)

barrier, reaction energy in kcal/mol
CC12OCN(CC1=O)O2 → C=NCOC(C)=O.[C-]#[O+]: 42 ± 2, -31 ± 1
CC(C)(C=O)/C=C\F → CC(C)=CCF.[C-]#[O+]: 49 ± 1, -1 ± 1
CCC#CC(=C=O)CC → C/C=C\C#CCC.[C-]#[O+]: 72 ± 1, -2 ± 1
C[C@H]1CC(=O)[Si@](N)(O)C1 → CC(C)C[Si](=N)O.[C-]#[O+]: 79 ± 1, 35 ± 1
C=C(C(C)CC)N(C)C=O → C=C(NC)C(C)CC.[C-]#[O+]: 82 ± 1, 11 ± 1
C[C@H]1NCC[C@H](N)C1=O → CCNCCC=N.[C-]#[O+]: 92 ± 1, 22 ± 1